Calculated start, saddle point and product (gas phase, no zero-point energy; machine-learned potential, ±0.7 kcal/mol)

FO/C(Cl)=N/C1CCN1 → C=C/N=C(\Cl)OF.C=N (retro-[2+2] cycloaddition)

15
reactant, positions in Å
F 1.42 -1.56 -3.23
O 1.54 -0.14 -3.17
C 0.91 0.28 -2.03
Cl 1.12 2.01 -2.08
N 0.34 -0.43 -1.20
C -0.26 0.13 -0.01
C 0.47 -0.13 1.31
C -0.92 -0.43 1.89
N -1.40 -0.64 0.50
H -0.48 1.19 -0.15
H 1.04 0.69 1.74
H 1.08 -1.03 1.24
H -1.03 -1.30 2.53
H -1.36 0.45 2.38
H -2.31 -0.26 0.27

15
transition state, 58.3 kcal/mol above the reactant
F 1.28 -2.49 -2.19
O 1.76 -1.19 -2.53
C 1.11 -0.29 -1.72
Cl 1.74 1.25 -2.23
N 0.29 -0.55 -0.84
C -0.29 0.52 -0.03
C 0.57 0.91 1.12
C -1.22 -1.02 1.39
N -1.51 0.01 0.56
H -0.53 1.36 -0.70
H 0.06 1.11 2.05
H 1.48 1.48 0.93
H -0.54 -1.76 1.03
H -1.91 -1.24 2.20
H -2.10 0.74 0.93

15
product, 10.4 kcal/mol relative to the reactant
F 1.42 -2.27 0.00
O 1.35 -1.52 -1.21
C 1.13 -0.21 -0.87
Cl 1.01 0.59 -2.39
N 1.04 0.23 0.29
C 0.78 1.59 0.52
C 0.72 2.05 1.77
C -1.90 -1.99 -0.70
N -1.84 -0.73 -0.50
H 0.62 2.23 -0.34
H 0.87 1.40 2.61
H 0.50 3.10 1.95
H -2.06 -2.35 -1.71
H -1.78 -2.74 0.08
H -1.67 -0.54 0.48

Changing bonds at start, saddle and product (Å; atoms numbered as listed): C6–N9 1.46, 1.45, 3.65; C7–C8 1.54, 2.65, 5.41


CCC(BO)(C=C=N)CN → CCC1(CN)BOC(=N)C1

23
reactant, positions in Å
C 0.48 1.35 -1.96
C 0.38 -0.02 -1.30
C 0.01 -0.02 0.20
B -1.34 0.80 0.41
O -2.53 0.18 0.46
C -0.17 -1.44 0.69
C -0.34 -2.49 -0.09
N -0.36 -3.48 -0.81
C 1.14 0.61 1.03
N 0.77 0.67 2.45
H -0.46 1.89 -1.91
H 1.25 1.97 -1.50
H 0.73 1.23 -3.01
H -0.36 -0.61 -1.83
H 1.33 -0.55 -1.41
H -1.35 1.99 0.50
H -2.41 -0.78 0.44
H -0.16 -1.61 1.76
H -1.28 -3.79 -1.10
H 1.38 1.60 0.62
H 2.04 -0.01 0.94
H 1.60 0.79 3.02
H 0.19 1.48 2.62

23
transition state, 43.0 kcal/mol above the reactant
C 1.13 1.22 -1.85
C 0.69 -0.11 -1.24
C -0.02 0.03 0.11
B -1.50 0.76 0.11
O -2.41 0.20 0.85
C -0.36 -1.36 0.75
C -0.87 -2.27 -0.19
N -1.33 -2.97 -0.98
C 0.88 0.75 1.12
N 0.36 0.60 2.48
H 0.30 1.92 -1.91
H 1.92 1.69 -1.25
H 1.53 1.07 -2.85
H 0.02 -0.60 -1.95
H 1.57 -0.76 -1.14
H -1.62 1.78 -0.54
H -1.33 -1.05 1.29
H 0.39 -1.82 1.39
H -1.96 -3.54 -1.50
H 0.96 1.79 0.80
H 1.89 0.33 1.10
H 0.87 1.19 3.12
H -0.61 0.90 2.50

23
product, -24.9 kcal/mol relative to the reactant
C 1.06 1.20 -1.96
C 0.97 -0.10 -1.18
C 0.16 -0.03 0.13
B -1.32 0.44 -0.16
O -2.17 -0.63 -0.25
C -0.14 -1.46 0.63
C -1.48 -1.81 0.05
N -1.95 -2.96 -0.15
C 0.89 0.79 1.19
N 0.01 1.03 2.35
H 0.08 1.56 -2.26
H 1.54 1.99 -1.38
H 1.65 1.06 -2.86
H 0.52 -0.87 -1.82
H 1.97 -0.46 -0.93
H -1.76 1.53 -0.35
H -0.24 -1.45 1.72
H 0.61 -2.20 0.35
H -2.88 -2.89 -0.55
H 1.27 1.72 0.75
H 1.76 0.22 1.54
H 0.55 1.25 3.17
H -0.58 1.83 2.17

Changing bonds at start, saddle and product (Å; atoms numbered as listed): O5–H17 0.97, 1.71, 2.87; O5–C7 3.50, 3.09, 1.40; C6–H17 2.35, 1.15, 1.09